Computed reactions, easiest found (gas phase, no zero-point energy; products apart; machine-learned potential)

reaction, reaction energy, barrier (kJ/mol)
CC(=O)CCCN=[N+]=[N-] >> CC(=O)CCC=N.N#N  -224 ± 3  175 ± 9
CC(=O)CCCN=[N+]=[N-] >> C=NCCC(C)=O.N#N  -186 ± 3  183 ± 9
CC(=O)CCCN=[N+]=[N-] >> C=CCC(C)=O.[N-]=[N+]=N  83 ± 3  191 ± 3
CC(=O)CCCN=[N+]=[N-] >> CC(=O)CC/C=N/N=N  44 ± 3  245 ± 3
CC(=O)CCCN=[N+]=[N-] >> CC(=O)CC/C=N\N=N  48 ± 3  271 ± 3
CC(=O)CCCN=[N+]=[N-] >> CC1(N=[N+]=[N-])CCCO1  -7 ± 3  284 ± 3